Retro-[4+2] cycloaddition: 6 computed examples (gas phase, electronic energies; closed-shell steps only; from a machine-learned potential, ±0.6 kcal/mol)

barrier in kcal/mol
C=CC1=C=CCNO1>>C#CC(=O)C=C.C=N  14.8
CSN1COON=C1C>>C=O.CS/N=C(\C)N=O  15.4
CC1=CC(=C=O)CON1>>C=O.CC(=N)C=C=C=O  28.0
CN1C=CNCO1>>C/N=C\C=N.C=O  34.4
CPCC1=CNNCC1>>C=C(C=N)CPC.C=N  44.3
CC1(C)CC=C=C(O)C1=N>>C#CC(O)=C=N.C=C(C)C  68.8